Loss of methanethiol, calculated (gas phase, no zero-point energy; products apart; closed-shell steps only; ±0.6 kcal/mol)

barrier, reaction energy in kcal/mol
CS[C@@](C)(F)[C@H](N)C(C)C>>C=C(F)C(N)C(C)C.CS  68.6  +24.5
CSCCC(C)[SiH2]S>>C=CC(C)[SiH2]S.CS  70.7  +21.9
CC[C@@H](SC)[C@@H](C)Br>>CC/C=C(\C)Br.CS  73.7  +22.8
CNC(O)(SC)N(C)CN>>CNC(=O)N(C)CN.CS  13.7  -15.8
C/C=C(/CC)SC>>CC=C=CC.CS  80.2  +34.8
C/N=C(/NC)C(C)CS>>C=N/C(=C/C)NC.CS  76.6  +31.8